Isomers by computed energy, kJ/mol (gas phase, no zero-point energy; best shapes found; ±3 kJ/mol)

N#CC[C@@H]1CC[C@@H](Cl)C1  0
N=C1C[C@@H]2CC[C@@]1(Cl)C2  17
N=C=C[C@@H]1CC[C@@H](Cl)C1  118
Cl[C@H]1C[C@@H]2C[C]N[C@@H]2C1  157